Loss of hydrogen chloride, calculated (gas phase, electronic energies; products apart; closed-shell steps only; from a machine-learned potential)

(barrier, reaction energy; kJ/mol)
CC[C@@H](C)[C@@](C)(Cl)C(C)=O | C=C(C(C)=O)C(C)CC.Cl | 222 ± 3 | 71 ± 3
CC(CN)/N=C/CCl | C=C/N=C(/C)CN.Cl | 291 ± 2 | 72 ± 2
C/C=C(\CC)C1(NCl)CNS1 | C=NSC(=N)/C(=C/C)CC.Cl | 195 ± 9 | -108 ± 3
C[C@@](Cl)(CN)[C@](C)(N)NO | C/C(=C\N)C(C)(N)NO.Cl | 239 ± 3 | 55 ± 3
CC=C=C=C(Cl)CF | CC=C=C=C=CF.Cl | 286 ± 2 | 113 ± 2
CC1(C(=O)Cl)CC1 | C[C@@]12C[C@@H]1C2=O.Cl | 280 ± 2 | 189 ± 2